Calculated relative energies of isomers, kcal/mol (gas phase, no zero-point energy; best shapes found; ±0.5 kcal/mol)

isomer,energy
CC1(C)C(=O)CCC1O,0
CC(C)C(=O)CCC=O,7
CCC(=O)C(C)(C)C=O,9
C[C@H]1C(=O)C(C)(C)[C@H]1O,19
C/C=C1\OC(O)C1(C)C,28